Calculated reactions and barriers (gas phase, no zero-point energy; closed-shell steps only; from a machine-learned potential, ±0.8 kcal/mol)

reactant: c1cc(-[c:1]2[cH:2][cH:3]c[o:4]2)ncn1
product: C([CH2:3][C:2]#[C:1]c1ccncn1)=[O:4]
bonds: broken C1-O4, C2-H5; formed C3-H5
reaction energy: +37 kcal/mol
barrier: 104 kcal/mol